Computed reactions, easiest found (gas phase, electronic energies; relative to separate molecules; ±3 kJ/mol)

reaction, barrier, reaction energy (kJ/mol)
C#CCSN=C.CC1(Cl)OP1>>C=NSCC(=C)P1OC1(C)Cl  90  -201
C#CCSN=C.CC1(Cl)OP1>>C#CCSN(C)P1OC1(C)Cl  113  -151